[1,4] hydrogen shift, calculated (gas phase, electronic energies; closed-shell steps only)

(barrier, reaction energy; kJ/mol)
CN=C=C=CP | C=N[C]/C=C/P | 227 ± 2 | 27 ± 2
CC1=CN(C)C(S)C1 | C[C@@H]1C=[N+](C)[C@@H]([S-])C1 | 115 ± 2 | 58 ± 2
O=C1CC=C/C(=C/S)N=N1 | O=C1CC=C/C(=C/[S-])[NH+]=N1 | 36 ± 3 | -40 ± 3
C=C(OC)N(O)S | CO/C(C)=[N+](/[O-])S | 121 ± 2 | -9 ± 2
C[C@@H]1C[C@@H]2NC(=C=S)O[C@H]12 | C[C@@H]1C[C@@H]2N=C([C]S)O[C@H]12 | 144 ± 9 | 83 ± 3
O=C(O)C1=NCCO1 | O=C([O-])C1=[NH+]CCO1 | 94 ± 2 | 69 ± 2
O=C=CC1NN1 | [O-]/C=C/C1N=[NH+]1 | 229 ± 9 | 148 ± 2
CC(=O)C1=NCCO1 | C=C([O-])C1=[NH+]CCO1 | 220 ± 2 | 121 ± 2
CC=C=C(C)N=N | CC#C[C-](C)[NH+]=N | 287 ± 2 | 42 ± 2
CC1(C)CC(=N)C(=S)C1 | CC1(C)C=C([S-])C(=[NH2+])C1 | 356 ± 3 | 23 ± 3